Calculated reaction path (electronic energies, gas phase; ±0.7 kcal/mol)

[SiH3]CCCc1ccncc1 → C1=NC2C=C(C1)CCC[SiH2]2

Start (Å)
C -1.8 -0.2 0.4
C -1.7 1.1 -0.5
C -0.7 2.1 0.1
C -0.5 -1.0 0.3
C 0.5 -0.8 1.3
C 1.7 -1.5 1.1
N 2.0 -2.3 0.1
C 1.1 -2.4 -0.8
C -0.2 -1.8 -0.8
Si 1.0 2.0 -0.6
H -2.0 0.0 1.4
H -2.6 -0.9 -0.0
H -2.7 1.5 -0.4
H -1.6 0.8 -1.5
H -1.1 3.1 -0.2
H -0.7 2.0 1.1
H 0.3 -0.2 2.1
H 2.5 -1.3 1.9
H 1.3 -3.1 -1.7
H -0.9 -2.0 -1.5
H 1.3 0.7 -1.3
H 2.0 2.1 0.4
H 1.2 3.0 -1.6

Saddle point (Å), 52.1 kcal/mol above the start
C -1.9 -0.4 0.4
C -1.8 1.0 -0.3
C -0.6 1.8 0.2
C -0.6 -1.0 0.3
C 0.4 -0.7 1.2
C 1.8 -0.8 0.8
N 2.1 -1.7 -0.1
C 1.2 -2.1 -1.0
C -0.0 -1.3 -1.0
Si 1.2 1.3 -0.3
H -2.2 -0.2 1.5
H -2.7 -1.0 -0.0
H -2.7 1.5 -0.1
H -1.7 0.8 -1.4
H -0.7 2.9 -0.2
H -0.6 1.9 1.3
H 0.2 -0.3 2.2
H 2.6 -0.4 1.4
H 1.4 -2.8 -1.7
H -0.7 -1.5 -1.8
H 0.6 -0.1 -1.1
H 2.1 1.9 0.6
H 1.5 2.0 -1.6

Product (Å), 24.7 kcal/mol from the start
C -1.9 -0.2 0.3
C -1.6 1.2 -0.2
C -0.4 1.9 0.4
C -0.6 -1.0 0.2
C 0.3 -0.8 1.2
C 1.7 -0.5 0.7
N 2.1 -1.4 -0.4
C 1.2 -1.8 -1.2
C -0.2 -1.5 -1.1
Si 1.4 1.3 0.1
H -2.2 -0.2 1.4
H -2.7 -0.7 -0.2
H -2.5 1.8 -0.0
H -1.5 1.1 -1.3
H -0.4 2.9 0.1
H -0.5 1.9 1.5
H 0.0 -0.4 2.1
H 2.4 -0.6 1.5
H 1.6 -2.5 -2.0
H -0.8 -2.4 -1.4
H -0.4 -0.7 -1.9
H 2.3 2.2 0.7
H 1.6 1.2 -1.4

Changing bonds at start, saddle and product (Å; atoms numbered as listed): Si10-H21 1.47, 1.73, 3.33; C6-Si10 3.92, 2.44, 1.94; C9-H21 2.94, 1.38, 1.10